Calculated barriers (gas phase, no zero-point energy)

Start: COC(=S)CC(F)F

| product | barrier (kcal/mol) | kind |
|---|---|---|
| CSC(=O)CC(F)F | 50.2 ± 0.6 | [1,3] shift of a group |
| CO/C(S)=C\C(F)F | 62.1 ± 0.6 | [1,3] hydrogen shift |
| CO/C(S)=C/C(F)F | 62.4 ± 0.6 | [1,3] hydrogen shift |
| COC(=S)/C=C/F.F | 64.3 ± 0.6 | loss of hydrogen fluoride |
| COC(=S)/C=C\F.F | 68.6 ± 0.6 | loss of hydrogen fluoride |
| CO.FC(F)C=C=S | 76.8 ± 0.6 | loss of methanol |
| C=CF.COC(F)=S | 77.2 ± 0.6 |  |
| C=O.FC(F)CC=S | 81.5 ± 0.6 | loss of formaldehyde |
| C=O.FC(F)C[C]S | 89.5 ± 0.6 | loss of formaldehyde |

Start: CC(=O)C(=S)CC1CO1

| product | barrier (kcal/mol) | kind |
|---|---|---|
| C[C@@]1(O)S/C1=C/[C@@H]1CO1 | 46.8 ± 0.6 |  |
| CC(=O)C(=S)/C=C\CO | 53.3 ± 0.6 |  |
| CC(=O)C(=S)/C=C/CO | 53.9 ± 0.6 |  |
| CC(=O)C(=S)CCC=O | 60.8 ± 2.1 |  |
| CC(=O)CC(=S)C(C)=O | 61.0 ± 2.1 |  |
| C=C(O)C(=S)CC1CO1 | 69.8 ± 0.6 | [1,3] hydrogen shift |
| O=C1CC(CO)CC1=S | 81.9 ± 0.6 |  |

Start: C=CCCC(=S)c1ccc(C(F)(F)F)cc1

| product | barrier (kcal/mol) | kind |
|---|---|---|
| FC(F)(F)C1=C[C@@H]2C(=C3CC[C@@H]2CS3)C=C1 | 48.5 ± 1.1 |  |